Computed reactions and their energies (gas phase, no zero-point energy; relative to separate molecules; products apart, ions in contact; closed-shell steps only; ±3 kJ/mol)

ClCS[N:4]=[CH2:3].FC1C(C#[CH:1])=[CH:2]1 → F[C@@H]1C2=C=[CH:1][CH2:3][N:4](SCCl)[C@H:2]21 ([4+2] cycloaddition): formed C1-C3, C2-N4; reaction energy -55 kJ/mol

CN(C)C/C(=[CH:1]/C)[O:2][CH2:3][CH3:4] → CN(C)CC([CH2:1]C)=[O:2].[CH2:3]=[CH2:4] (loss of ethylene): broken O2-C3, C4-H5; formed C1-H5; reaction energy 27 kJ/mol

CCO/C(=[CH:1]\C)[CH2:2][N:3](C)[CH3:4] → CCOC([CH2:1]C)=[CH2:2].C[N:3]=[CH2:4] (fragmentation): broken C2-N3, C4-H5; formed C1-H5; reaction energy 50 kJ/mol

C[NH:1]PN.OC1C[C:2]23O[P:4]12=[CH:3]3 → C[N:1](PN)[P:4]1O[C:2](=[CH2:3])CC1O (two become one): broken N1-H5, C2-P4, C3-P4; formed N1-P4, H5-C3; reaction energy -362 kJ/mol

C1CC([BH2:1])C1.F[Si]1([C:3]#[CH:2])CC1 → F[Si]1(/[CH:3]=[CH:2]/[BH:1]C2CCC2)CC1 (addition): broken B1-H4; formed B1-C2, H4-C3; reaction energy -184 kJ/mol

O=C(F)[C:1]12N=[C:3]1[CH2:2]2 → O=C(F)[C:1]([N+]#[C-:3])=[CH2:2] (rearrangement): broken C1-C3, C2-C3; reaction energy -213 kJ/mol

O=C(F)[C:1]12N=[C:3]1[CH2:2]2 → [O-]C(F)=[C:1]=[N+]=[C:3]=[CH2:2] (rearrangement): broken C1-C2, C1-C3; reaction energy -34 kJ/mol

C1CN1C([CH3:3])=[O:4].NNCC[CH:2]=[CH2:1] → NNCC[CH:2]([CH3:1])[O:4]C(N1CC1)=[CH2:3] (addition): broken C3-H5; formed C1-H5, C2-O4; reaction energy 9 kJ/mol

C#C[C@](N)([C@@H](C)N)[C@H:1]([NH2:2])[F:3] → C#C[C@](N)([C@@H](C)N)[CH:1]=[NH:2].[FH:3] (loss of hydrogen fluoride): broken C1-F3, N2-H4; formed F3-H4; reaction energy 66 kJ/mol

[CH2:1]([SH+:2][CH2:4][O:5][CH3:6])[Cl:3] → [CH2:1]=[SH+:2].[CH2:4]=[O:5].[Cl:3][CH3:6] (fragmentation): broken C1-Cl3, S2-C4, O5-C6; formed Cl3-C6; reaction energy 72 kJ/mol